Addition, calculated reaction energy and barrier (electronic energies, gas phase; relative to separate molecules; closed-shell steps only; ±0.8 kcal/mol)

(reaction energy, barrier; kcal/mol)
C=NC(C)=C=N.C[C@]12C[C@@H]1C2=S>>C=N[C@](C)(C=N)SC1=C2C[C@@]21C  2.6  50.3
C#CCC1C=C1.CN=C(C)C>>C#CC[C@H]1C[C@@H]1C(C)(C)N=C  -48.3  20.4
C=CSC(=O)Br.CC1CC(Br)=N1>>CC1=NC(Br)(CCSC(=O)Br)C1  -31.9  31.6
C=C1C/C1=C\C.CC1NC1=S>>CC1=C([C@H](C)[C@@]2(C)NC2=S)C1  -26.5  55.2
C/C=C(/[SiH3])S.N#CCCNN>>C[C@H](N=C=CCNN)[C@@H]([SiH3])S  11.5  45.5
CCOC(C)=N.CS/C(S)=C/F>>CCOC(=N)C[C@H](F)[C@@H](S)SC  -21.6  83.4